Addition, calculated reaction energy and barrier (electronic energies, gas phase; relative to separate molecules; machine-learned potential)

reaction energy, barrier in kcal/mol
C=NCCN.NCNC#CO → NCCNCC(=C=O)NCN: -47.9 ± 0.8, 5.3 ± 0.8
CPC(=O)F.N=CCC(O)=S → CPC(O)(F)OC(=S)CC=N: 10.4 ± 0.8, 47.7 ± 0.8
C=C/N=C(\F)Cl.CBC#CF → C[BH-]=C=C(F)CC=[N+]=C(F)Cl: 10.2 ± 2.2, 17.8 ± 0.8
C=C(Cl)C(=S)S.N[SiH2]CF → C[C@@](Cl)(C(=S)S)[Si@H](N)CF: -35.6 ± 0.7, 27.7 ± 0.7
C=C=CC1CS1.CC1(C=S)CO1 → C#C[C@@H](SC[C@@]1(C)CO1)[C@H]1CS1: -18.9 ± 0.9, 24.2 ± 0.9
C=C1COC1Cl.N=c1ccss1 → N=C1SSC[C@@H]1CC1=CO[C@@H]1Cl: -15.2 ± 0.9, 44.0 ± 0.8